Computed activation energies (gas phase, no zero-point energy; closed-shell steps only)

Reactions of CO[C@@]1(C)[C@@H](N)[C@@H](O)[C@]1(C)O
* CO[C@](C)(C(C)=O)[C@@H](N)CO, barrier 75.0 ± 0.8 kcal/mol
* CO[C@@H](C)[C@@H](N)[C@@H](O)C(C)=O, barrier 76.8 ± 0.8 kcal/mol
* C.CO[C@]1(C)C(=O)[C@H](O)[C@@H]1N, barrier 93.7 ± 0.9 kcal/mol
Reactions of CC[C@@H](OC)[C@H]1CO1
* CCC(CC=O)OC, barrier 61.4 ± 2.0 kcal/mol
* CCC(OC)C(C)=O, barrier 64.7 ± 2.0 kcal/mol
* CC/C(=C\CO)OC, barrier 66.2 ± 0.3 kcal/mol